Dissociation: 8 computed examples (electronic energies, gas phase)

(barrier; kJ/mol)
CN[C@]1(Cl)CCC[C@@H]1C>>C/[NH+]=C1\CCCC1C.[Cl-]  55 ± 3
C=C1ONC(C)SN1ONS>>C=C1ONC(C)SN1[O-].N=[SH+]  55 ± 9
C=NC(O)(O)Cl>>C=NC(O)=[OH+].[Cl-]  99 ± 2
[NH2+]=CC(=O)C#C[O-]>>O=C=C=C=O.[CH]N  102 ± 2
C=NC#COCN=O>>C=NC#C[O-].C=[N+]=O  144 ± 9
C=C(O)C(CN)ONSC>>C=C(O)C([O-])CN.C[S+]=N  164 ± 9
N/C(Br)=C(\N)CCO>>NC(=C=[NH2+])CCO.[Br-]  165 ± 3
C/N=C(/C)NC(CS)SF>>C/N=C(C)\[NH+]=C\CS.F[S-]  179 ± 3